[R]c1cc(OC(C)=O)[nH]n1 ([1,5] hydrogen shift): computed barriers against R (gas phase, electronic energies; closed-shell steps only; lowest routes found; from a machine-learned potential, ±0.8 kcal/mol)

R = methoxycarbonyl: COC(=O)c1cc(OC(C)=O)[nH]n1 → COC(=O)C1=CC(OC(C)=O)N=N1

barrier, kcal/mol
CC(=O)Oc1cc(F)n[nH]1 → CC(=O)OC1C=C(F)N=N1: 55.2
CC(=O)Oc1ccn[nH]1 → CC(=O)OC1C=CN=N1: 56.1
CC(=O)Oc1cc(Oc2ccccc2)n[nH]1 → CC(=O)OC1C=C(Oc2ccccc2)N=N1: 56.7
CC(=O)Oc1cc(C(F)F)n[nH]1 → CC(=O)OC1C=C(C(F)F)N=N1: 60.0
COC(=O)c1cc(OC(C)=O)[nH]n1 → COC(=O)C1=CC(OC(C)=O)N=N1: 60.5